Reactions found by calculation (electronic energies, gas phase; products apart; closed-shell steps only; from a machine-learned potential, ±2 kJ/mol)

reactant: CC[C@@](O)(SN)[C@@:1](S)([CH3:2])[NH:3]C
product: CCC(O)(SN)[C:1](S)=[CH2:2].C[NH2:3]
bonds: broken C1-N3, C2-H4; formed N3-H4
barrier: 293 kJ/mol
reaction energy: 83 kJ/mol

reactant: NC1C[NH:1]C(=[S:2])NO1
product: NC1C[N:1]=C([SH:2])NO1
bonds: broken N1-H3; formed S2-H3
barrier: 163 kJ/mol
reaction energy: 59 kJ/mol

reactant: NC1CNC(=[S:1])[NH:2]O1
product: NC1CNC([SH:1])=[N:2]O1
bonds: broken N2-H3; formed S1-H3
barrier: 165 kJ/mol
reaction energy: 41 kJ/mol

reactant: S=C1NC[CH:2]([NH2:1])[O:3]N1
product: S=C(NC[CH:2]=[NH:1])N[OH:3]
bonds: broken N1-H4, C2-O3; formed O3-H4
barrier: 204 kJ/mol
reaction energy: 47 kJ/mol

reactant: N[CH:1]1[CH2:2]NC(=S)N[O:3]1
product: N/[CH:1]=[CH:2]/NC(=S)N[OH:3]
bonds: broken C1-O3, C2-H4; formed O3-H4
barrier: 248 kJ/mol
reaction energy: 59 kJ/mol

reactant: B[C@H:1]1BCC[C@@:2]1(C)[OH:3]
product: B[CH2:1]BCC[C:2](C)=[O:3]
bonds: broken C1-C2, O3-H4; formed C1-H4
barrier: 204 kJ/mol
reaction energy: -2 kJ/mol

reactant: B[C@H]1BC[CH2:1][C@@:2]1(C)[OH:3]
product: BC(BC[CH3:1])[C:2](C)=[O:3]
bonds: broken C1-C2, O3-H4; formed C1-H4
barrier: 342 kJ/mol
reaction energy: 9 kJ/mol

reactant: B[C@H]1BCC[C@@:1]1([CH3:2])[OH:3]
product: BC1BCC[C:1]1=[O:3].[CH4:2]
bonds: broken C1-C2, O3-H4; formed C2-H4
barrier: 370 kJ/mol
reaction energy: 22 kJ/mol